[1,3] shift of a group, calculated barrier and reaction energy (gas phase, no zero-point energy; closed-shell steps only)

barrier, reaction energy in kcal/mol
- CBCC(=N)[SiH3] → C=C([SiH3])NBC: 13 ± 1, -32 ± 1
- C=C1CN1C(F)=C=O → C=C1CC(=O)C(F)=N1: 16 ± 1, -72 ± 1
- S=C(Cl)C1CNC1 → ClC1=CCNCS1: 38 ± 2, -19 ± 1
- CN(C(=O)Cl)C(=O)SN=O → CO/C(=N/C(=O)Cl)SN=O: 66 ± 1, 18 ± 1